Easiest reactions found, calculated (gas phase, electronic energies; products apart, ions in contact)

Reactions of O=C1O[C@@H](O)[C@]2(S)C[C@@H]2O1

| product | barrier (kJ/mol) | reaction energy (kJ/mol) |
|---|---|---|
| O=C[C@]1(S)C[C@@H]1OC(=O)O | 175 ± 3 | -10 ± 3 |
| C[C@@H]1OC(=O)O[C@@H](O)C1=S | 262 ± 3 | -40 ± 3 |
| O=C[C@@]1(S)CC(=O)O[C@H]1O | 310 ± 3 | -71 ± 3 |
| O=C(O)OC(O)C1(S)C=C1 | 328 ± 3 | 95 ± 3 |

Reactions of CNC(S)CBr

| product | barrier (kJ/mol) | reaction energy (kJ/mol) |
|---|---|---|
| C[NH2+]C([S-])CBr | 121 ± 2 | 55 ± 2 |
| C/N=C/CBr.S | 169 ± 2 | 65 ± 2 |
| C[NH+]1CC1S.[Br-] | 241 ± 2 | 76 ± 2 |
| Br.C=C(S)NC | 257 ± 2 | 65 ± 2 |
| CNC(=S)CBr.[H][H] | 313 ± 2 | 55 ± 2 |

Reactions of CC1=C(Br)[C@@](F)(Cl)[C@@H]1Cl

| product | barrier (kJ/mol) | reaction energy (kJ/mol) |
|---|---|---|
| CC(=C\Cl)/C(Br)=C(\F)Cl | 157 ± 3 | 16 ± 3 |
| C[C@]1(Cl)C(Br)=C(F)[C@@H]1Cl | 215 ± 3 | 13 ± 3 |
| C=C1C(Br)=C(F)C1Cl.Cl | 235 ± 3 | 103 ± 3 |
| CC1=C[C@](F)(Cl)[C@]1(Cl)Br | 252 ± 3 | 17 ± 3 |
| CC1=C(Br)C(F)=C1Cl.Cl | 291 ± 3 | 245 ± 3 |
| C=C1C(Br)=C(Cl)C1Cl.F | 308 ± 3 | 72 ± 3 |

Reactions of C=COC(C)(N)COCC

| product | barrier (kJ/mol) | reaction energy (kJ/mol) |
|---|---|---|
| CC=O.CCOCC(C)=N | 148 ± 3 | 17 ± 3 |
| C=CO.CCOCC(C)=N | 202 ± 3 | 56 ± 3 |
| C=CO.CCO/C=C(\C)N | 331 ± 3 | 76 ± 3 |
| C.C=COC(=N)COCC | 388 ± 9 | 41 ± 3 |